Easiest reactions found, calculated (gas phase, electronic energies; relative to the pair in contact; products in contact; ±0.6 kcal/mol)

reaction, barrier, reaction energy (kcal/mol)
Brc1ccco1.C=C[O-]>>C=COc1ccco1.[Br-]  9.5  -41.5
Brc1ccco1.C=C[O-]>>O=CCc1ccco1.[Br-]  13.2  -68.4
Brc1ccco1.C=C[O-]>>Brc1c[c-]co1.CC=O  17.4  12.8
Brc1ccco1.C=C[O-]>>C=CO/C=C/C=C(\[O-])Br  21.0  -30.5
Brc1ccco1.C=C[O-]>>C#CO/C=C/OC=C.[Br-]  68.8  25.1